Calculated reactions, lowest barriers found (gas phase, electronic energies; reactants and products apart; closed-shell steps only; machine-learned potential, ±0.6 kcal/mol)

reactant: C=C(C)C(F)F.FB(F)F
product: CC(F)(CB(F)F)C(F)F
barrier: 33.8 kcal/mol
reaction energy: 15.3 kcal/mol

reactant: C=C(C)C(F)F.FB(F)F
product: CC(CF)(B(F)F)C(F)F
barrier: 41.9 kcal/mol
reaction energy: 21.8 kcal/mol

reactant: C=C(C)C(F)F.FB(F)F
product: C/C(=C/B(F)F)C(F)F.F
barrier: 54.1 kcal/mol
reaction energy: 29.4 kcal/mol

reactant: C=C(C)C(F)F.FB(F)F
product: C=C(CB(F)F)C(F)F.F
barrier: 63.1 kcal/mol
reaction energy: 32.5 kcal/mol

reactant: C=C/C=C/[SiH3].CC(=O)O
product: C=CC(C[SiH3])OC(C)=O
barrier: 33.5 kcal/mol
reaction energy: -11.0 kcal/mol

reactant: C=C/C=C/[SiH3].CC(=O)O
product: CC(=O)OC(C)/C=C/[SiH3]
barrier: 36.3 kcal/mol
reaction energy: -13.4 kcal/mol

reactant: C=C/C=C/[SiH3].CC(=O)O
product: C=CCC([SiH3])OC(C)=O
barrier: 40.8 kcal/mol
reaction energy: -6.2 kcal/mol

reactant: C=C/C=C/[SiH3].CC(=O)O
product: C=C(O)OC(C)/C=C/[SiH3]
barrier: 47.3 kcal/mol
reaction energy: 13.1 kcal/mol

reactant: C=C/C=C/[SiH3].CC(=O)O
product: C=CC(C[SiH3])OC(=C)O
barrier: 48.0 kcal/mol
reaction energy: 17.0 kcal/mol

reactant: C=C/C=C\c1ccncc1.NO
product: C/C=C\C(ON)c1ccncc1
barrier: 54.8 kcal/mol
reaction energy: -8.1 kcal/mol

reactant: C=C(C)F.c1c[nH]cn1
product: C[C@]1(F)C[C@@H]2C=N[C@H]1N2
barrier: 29.4 kcal/mol
reaction energy: -4.9 kcal/mol

reactant: C=C(C)F.c1c[nH]cn1
product: C[C@]1(F)C[C@H]2N=C[C@@H]1N2
barrier: 32.7 kcal/mol
reaction energy: -6.7 kcal/mol

reactant: C=C(C)F.c1c[nH]cn1
product: CC(C)(F)C1C=NC=N1
barrier: 49.3 kcal/mol
reaction energy: -9.6 kcal/mol

reactant: C=C(C)F.c1c[nH]cn1
product: C=C(F)CC1CNC=N1
barrier: 49.4 kcal/mol
reaction energy: -1.8 kcal/mol

reactant: C=C(C)F.c1c[nH]cn1
product: C[C@H](F)C[C@@H]1C=NC=N1
barrier: 55.9 kcal/mol
reaction energy: -8.3 kcal/mol

reactant: C=C(C)F.c1c[nH]cn1
product: CC(F)Cn1ccnc1
barrier: 78.9 kcal/mol
reaction energy: -18.9 kcal/mol